Computed reactions and their energies (electronic energies, gas phase; relative to the pair in contact; products in contact)

reactant: C=[N+]([O-])[O-].Fc1ccco1
product: O=[N+]([O-])Cc1ccco1.[F-]
reaction energy: -17.3 ± 0.7 kcal/mol

reactant: C=[N+]([O-])[O-].Fc1ccco1
product: C[N+](=O)[O-].Fc1cc[c-]o1
reaction energy: +24.6 ± 0.7 kcal/mol

reactant: C=[N+]([O-])[O-].Fc1ccco1
product: C[N+](=O)[O-].Fc1[c-]cco1
reaction energy: +26.0 ± 0.7 kcal/mol

reactant: C=[N+]([O-])[O-].Fc1ccco1
product: C=N[O-].O=C/C=C\C(=O)F
reaction energy: -14.5 ± 2.1 kcal/mol

reactant: C=[N+]([O-])[O-].Fc1ccco1
product: O=[N+]([O-])C/C=C/C=C(\[O-])F
reaction energy: -37.5 ± 0.7 kcal/mol

---

reactant: C=[N+]([O-])[O-].O=C1C=C(C(F)F)C(=O)N1
product: O=C1NC([O-])=CC1(C[N+](=O)[O-])C(F)F
reaction energy: -17.7 ± 1.0 kcal/mol

---

reactant: CO.[O-]C#Cc1ccccc1
product: COC1(C=C=O)C=C[CH-]C=C1
reaction energy: +35.3 ± 0.5 kcal/mol

reactant: CO.[O-]C#Cc1ccccc1
product: CO[C@@H]1C=CC=C[C@H]1C#C[O-]
reaction energy: +43.1 ± 0.5 kcal/mol